Computed reactions and barriers (electronic energies, gas phase; products apart; closed-shell steps only; machine-learned potential)

CN1C[C:3](=C=C=O)[S:2]C1=[CH2:1] → CN1C[C:3](=C=C=O)[CH2:1]C1=[S:2] ([1,3] shift of a group): broken S2-C3; formed C1-C3; reaction energy -0.55 ± 0.03 eV; activation energy 3.31 ± 0.03 eV

* * *

C[C@@H](O)[C@@H]([C@H](O)F)[N:1]1[CH2:2][CH2:3][O:4]1 → C[C@@H](O)[C@@H]([C@H](O)F)[N:1]=[CH2:2].[CH2:3]=[O:4] (retro-[2+2] cycloaddition): broken N1-O4, C2-C3; reaction energy -0.89 ± 0.03 eV; activation energy 1.57 ± 0.09 eV

C[C@@H:1]([OH:2])[C@@H:3]([C@H](O)F)[N:4]1CC[O:5]1 → C[CH:1]=[O:2].OC(F)/[CH:3]=[N:4]/CC[OH:5] (loss of acetaldehyde): broken C1-C3, O2-H6, N4-O5; formed O5-H6; reaction energy -1.19 ± 0.03 eV; activation energy 1.65 ± 0.03 eV

C[C@@H](O)[C@H](N1CCO1)[C@H:1]([OH:2])[F:3] → C[C@@H](O)[C@H](N1CCO1)[CH:1]=[O:2].[FH:3] (loss of hydrogen fluoride): broken C1-F3, O2-H4; formed F3-H4; reaction energy 0.62 ± 0.03 eV; activation energy 2.07 ± 0.03 eV

* * *

CC1[C:1](C)=[CH:2][PH:3]C=[C:4]1C → C[C@@H]1[C@:1]2(C)[CH2:2][P:3]=C[C@:4]12C (rearrangement): broken P3-H5; formed C1-C4, C2-H5; reaction energy 0.33 ± 0.03 eV; activation energy 1.94 ± 0.03 eV

CC1=C[PH:1]C=C(C)[CH:2]1[CH3:3] → Cc1c[p:1]cc(C)[cH:2]1.[CH4:3] (loss of methane): broken P1-H4, C2-C3; formed C3-H4; reaction energy -0.49 ± 0.03 eV; activation energy 2.64 ± 0.03 eV

CC1=[CH:1]P[CH:2]=[C:3](C)[CH:4]1C → CC1=[C:4](C)[C@@H:3](C)[C@H:2]2P[C@@H:1]12 (rearrangement): broken C4-H5; formed C1-C2, C3-H5; reaction energy 0.06 ± 0.03 eV; activation energy 2.80 ± 0.03 eV

CC1=C[PH:1]C=[C:2](C)C1C → CC1=C[P:1]=C[C@@H:2](C)[C@@H]1C ([1,3] hydrogen shift): broken P1-H3; formed C2-H3; reaction energy 0.02 ± 0.03 eV; activation energy 3.51 ± 0.09 eV

* * *

C=C(C)C(=C)O[C:1]1([CH3:2])C[O:3]1 → C=C(C)C(=C)O[C:1](C[OH:3])=[CH2:2] (rearrangement): broken C1-O3, C2-H4; formed O3-H4; reaction energy -0.25 ± 0.02 eV; activation energy 2.56 ± 0.02 eV

C=C(C)C(=C)[O:1][C:2]1([CH3:3])CO1 → C1O[C:2]1=[CH2:3].C=C(C)C(=C)[OH:1] (fragmentation): broken O1-C2, C3-H4; formed O1-H4; reaction energy 1.26 ± 0.02 eV; activation energy 3.20 ± 0.02 eV

CC(C(OC1([CH3:3])CO1)=[CH2:2])=[CH2:1] → CC(=C1OC2(CO2)[CH2:3][CH2:2]1)[CH3:1] (rearrangement): broken C3-H4; formed C1-H4, C2-C3; reaction energy -0.74 ± 0.02 eV; activation energy 3.21 ± 0.09 eV